Loss of carbon dioxide, calculated (electronic energies, gas phase; products apart, ions in contact; closed-shell steps only; from a machine-learned potential, ±0.6 kcal/mol)

barrier, reaction energy in kcal/mol
- CC(NN)SC(=O)O → CC(S)NN.O=C=O: 46.8, -1.8
- NC#CSC(=O)O → O=C=O.[NH2+]=C=C[S-]: 23.4, 3.4
- CC(=O)O[P+](O)(O)OCCF → C[P+](O)(O)OCCF.O=C=O: 96.9, 0.5
- C=C=C(C)OC(=O)Br → CC#CCBr.O=C=O: 37.0, -21.1
- COCO/C(CCC(=O)O)=[S+]\C → CC/C(OCOC)=[S+]/C.O=C=O: 84.5, -5.8
- NC#CSC(=O)O → NC#CS.O=C=O: 43.0, -5.6